Calculated reactions, lowest barriers found (electronic energies, gas phase; relative to separate molecules; products apart, ions in contact; closed-shell steps only)

Start: CC1(C)[C@H](C#CF)[C@@]1(O)Cl

| product | barrier (kcal/mol) | reaction energy (kcal/mol) |
|---|---|---|
| CC(C)(C=C=CF)C(=O)Cl | 22.2 ± 0.7 | -38.0 ± 0.7 |
| CC1(C)C(=O)C1C#CF.Cl | 46.6 ± 0.7 | 21.2 ± 0.7 |
| CC(C)C(C#CF)C(=O)Cl | 72.6 ± 0.7 | -23.0 ± 0.7 |

Start: C=CC(OC(C)=N)S(C)(=O)=O

| product | barrier (kcal/mol) | reaction energy (kcal/mol) |
|---|---|---|
| C=CC(OC(C)=[NH2+])=S(C)(=O)[O-] | 36.7 ± 0.8 | 30.0 ± 0.8 |
| C=CC(OC(C)=N)=S(C)(=O)O | 67.4 ± 0.8 | 44.5 ± 0.8 |

Start: CC(C)[C@]1(C)C=C[C@H]1CCN

| product | barrier (kcal/mol) | reaction energy (kcal/mol) |
|---|---|---|
| C/C(=C\C=C\CCN)C(C)C | 34.3 ± 0.8 | -12.6 ± 0.8 |
| C=CC.CC1=CCC1CCN | 60.3 ± 0.8 | 22.2 ± 0.8 |

Start: F[C]C1=CC1

| product | barrier (kcal/mol) | reaction energy (kcal/mol) |
|---|---|---|
| C=CC#CF | 3.9 ± 0.4 | -57.6 ± 0.4 |
| C#CC(=C)F | 10.8 ± 0.6 | -73.3 ± 0.4 |
| F[C@H]1C2=C[C@@H]21 | 21.4 ± 0.4 | -32.1 ± 0.4 |
| FC1=C2CC12 | 28.1 ± 0.4 | -28.5 ± 0.4 |

Start: ON[C@H]1SN[C@H](O)[C@H]1O

| product | barrier (kcal/mol) | reaction energy (kcal/mol) |
|---|---|---|
| OC1[C@@H](O)NSN[C@@H]1O | 52.6 ± 0.8 | -38.2 ± 0.6 |
| O/N=C/[C@H](O)[C@@H](O)NS | 54.6 ± 0.6 | 2.3 ± 0.7 |
| O.ON[C@H]1SN=C[C@H]1O | 58.6 ± 0.6 | 7.9 ± 0.6 |
| N=C1SN[C@H](O)[C@H]1O.O | 62.4 ± 0.7 | -30.7 ± 0.6 |
| O.ONC1SNC=C1O | 67.7 ± 0.6 | 15.4 ± 0.6 |

Start: [NH+]#CCC1CCC1

| product | barrier (kcal/mol) | reaction energy (kcal/mol) |
|---|---|---|
| C1=CCC1.C=C=[NH2+] | 52.8 ± 0.5 | 36.2 ± 0.5 |
| CCC/C=C\C#[NH+] | 61.9 ± 0.5 | -7.1 ± 0.5 |

Start: C=C(N=C=N)C(=O)OC

| product | barrier (kcal/mol) | reaction energy (kcal/mol) |
|---|---|---|
| COC(=O)/C(C)=N/C#N | 53.6 ± 0.6 | -4.0 ± 0.6 |
| C#CC(=O)OC.N#CN | 70.3 ± 0.7 | 36.1 ± 0.6 |
| C=C(C(=O)OC)N1C=N1 | 77.2 ± 2.1 | 59.9 ± 0.6 |

Start: C=C(N)OCC.[O-]C1=C=[NH+]NC1

| product | barrier (kcal/mol) | reaction energy (kcal/mol) |
|---|---|---|
| CCOC(=N)CC1NNCC1=O | 19.9 ± 1.0 | -59.7 ± 0.8 |

Start: C[C@H]1C[C@@H](S)S1

| product | barrier (kcal/mol) | reaction energy (kcal/mol) |
|---|---|---|
| CC(S)CC=S | 41.7 ± 0.4 | 3.4 ± 0.4 |
| CC(C)SC=S | 75.4 ± 0.4 | -2.8 ± 0.4 |

Start: N#C/C=C\P

| product | barrier (kcal/mol) | reaction energy (kcal/mol) |
|---|---|---|
| N=C=CC=P | 45.0 ± 0.3 | 20.4 ± 0.4 |

Start: N#Cc1ccc(/C=C\P)cc1

| product | barrier (kcal/mol) | reaction energy (kcal/mol) |
|---|---|---|
| N#CC1=CC/C(=C\C=P)C=C1 | 36.5 ± 0.8 | 23.3 ± 0.8 |
| N#Cc1ccc(C2CP2)cc1 | 43.2 ± 2.1 | -4.0 ± 0.8 |
| N#CC1=CC/C(=C/C=P)C=C1 | 58.2 ± 2.1 | 25.1 ± 0.8 |
| N#Cc1ccc(CC=P)cc1 | 73.2 ± 0.8 | 0.8 ± 0.8 |

Start: C=C1C[C@H](C)[C@](C)(C=O)C1

| product | barrier (kcal/mol) | reaction energy (kcal/mol) |
|---|---|---|
| C=CC(C)(C=O)CC(=C)C | 66.5 ± 0.4 | 18.0 ± 0.4 |
| C=C1C=C(C)C(C)C1.C=O | 71.7 ± 0.5 | 23.6 ± 0.4 |
| C[C@H]1C=C2COC[C@]1(C)C2 | 74.0 ± 0.4 | 35.4 ± 0.4 |
| C[C@H]1C=C2C[C@@H](O)[C@]1(C)C2 | 80.1 ± 0.4 | 48.5 ± 0.4 |
| C=C1C[C@H](C)[C@@H](C)C1.[C-]#[O+] | 82.5 ± 2.0 | 0.3 ± 0.4 |